Computed reactions, easiest found (electronic energies, gas phase; products apart; ±0.6 kcal/mol)

reaction, barrier, reaction energy (kcal/mol)
CC(CN)(CO)N=N>>C=C(C)CO.N.N#N,40.8,-35.6
CC(CN)(CO)N=N>>C/C(CN)=N/N.C=O,48.6,15.5
CC(CN)(CO)N=N>>C/C(CO)=N/N.C=N,56.9,20.1
CC(CN)(CO)N=N>>C=O.CC(CN)N=N,105.2,23.0
CC(CN)(CO)N=N>>C=N.CC(CO)N=N,105.5,25.2